Isomers, calculated energies in kcal/mol (gas phase, no zero-point energy; best shapes found; machine-learned potential)

| isomer | energy |
|---|---|
| NCc1cnc[nH]1 | 0 |
| NCc1c[nH]cn1 | 0 |
| NCC1=NCN=C1 | 15 ± 1 |
| N/C=C1\C=NCN1 | 24 ± 1 |
| NCC1=NCN[C]1 | 50 ± 1 |

| isomer | energy |
|---|---|
| CC1=[NH+][BH-](O)OCO1 | 0 |
| CC1OCOBN1O | 56 ± 1 |
| CC1OCO[BH-]2O[NH+]21 | 57 ± 1 |
| C=CN(O)BOCO | 67 ± 1 |
| CC1=[N+](O)[BH2-]OCO1 | 75 ± 1 |
| C=COCOBNO | 76 ± 1 |

| isomer | energy |
|---|---|
| CCC(=O)C(C)(CC)CO | 0 |
| CC[C@]1(C)COC[C@@H]1OC | 20 ± 1 |
| C=C(OC)C(C)(CC)CO | 23 ± 1 |
| CC[C@]1(C)CO[C@]1(C)OC | 25 ± 1 |

| isomer | energy |
|---|---|
| CSC(=O)C(C)(Cl)CBr | 0 |
| CCC(Cl)(Br)C(=O)SC | 4 ± 1 |
| CSC(O)(Cl)/C(C)=C/Br | 21 ± 1 |

| isomer | energy |
|---|---|
| CC(=O)CC(=O)OOC(C)=O | 0 |
| CC(=O)OOC(=O)CCC=O | 4 ± 1 |
| CC(=O)OOC(=O)/C=C/CO | 17 ± 1 |
| CC(=O)OOC(=O)CC1CO1 | 28 ± 1 |
| CC(=O)OO/C(O)=C\C1CO1 | 51 ± 1 |
| C=C(O)OOC(=O)CC1CO1 | 55 ± 1 |

| isomer | energy |
|---|---|
| [O-][N+]([O-])=CC=[SH+] | 0 |
| O=NO/C=C\S | 1 ± 1 |
| [O-]/[N+](O)=C/C=S | 5 ± 1 |
| [O-]N1C=C[SH+]O1 | 60 ± 1 |

| isomer | energy |
|---|---|
| C=CCC/N=C(\C)C=C | 0 |
| C=CCC/C=C(/C)N=C | 2 ± 1 |
| C=CCC(C)(C=C)N=C | 7 ± 1 |

| isomer | energy |
|---|---|
| NC1=CC=C/C1=C\F | 0 |
| N=C1C=CC=C1CF | 1 ± 2 |
| NC1=CC=C=C1CF | 57 ± 2 |
| NC1=C(CF)C=C=C1 | 58 ± 2 |
| N=C1CC=C=C1CF | 61 ± 2 |
| N[C]/C=C\C#CCF | 67 ± 2 |
| NC1(CF)C#CC=C1 | 90 ± 2 |

| isomer | energy |
|---|---|
| C#CC1=C(O)CSSS1 | 0 |
| O=C1CSSC=C=C1S | 2 ± 1 |
| C#CC1(S)SSCC1=O | 7 ± 1 |
| C#CC(=S)C(=O)CSS | 18 ± 1 |
| [S-]C1=C=C[O+]=C1CSS | 51 ± 2 |

| isomer | energy |
|---|---|
| Cc1oc(C)c2c1CCO2 | 0 |
| C=CC1=C(C(=C)O)CCO1 | 11 ± 1 |
| C=C=C1OCC/C1=C(\C)O | 26 ± 1 |
| C=C=C=C(CCO)C(C)=O | 34 ± 1 |